Loss of fluoromethane, calculated barrier and reaction energy (gas phase, no zero-point energy; products apart; closed-shell steps only; ±0.5 kcal/mol)

(barrier, reaction energy; kcal/mol)
C=C(F)OC | C=C=O.CF | 77 | 11
CCC(N)(F)SC | CCC(N)=S.CF | 80 | 13
CCC(=C=CO)CF | CCC#CC=O.CF | 86 | 17
C[C@H]([C@H](C)CP)[C@H](N)CF | CF.C[C@@H](C=N)[C@H](C)CP | 86 | 20
CN(CF)CCP | C=NCCP.CF | 88 | 18
CC(F)(S)CF | CC(F)=S.CF | 88 | 19